Easiest reactions found, calculated (electronic energies, gas phase; from a machine-learned potential, ±0.6 kcal/mol)

CC#C/N=C\CCC

| product | barrier (kcal/mol) | reaction energy (kcal/mol) | kind |
|---|---|---|---|
| CC=C=N/C=C/CC | 50 | -7 | [1,5] hydrogen shift |